Isomers by computed energy, kJ/mol (gas phase, electronic energies; best shapes found; machine-learned potential)

| isomer | energy |
|---|---|
| C=CC(=N)N(C)C=O | 0 |
| CN(C=O)C1=NCC1 | 30 ± 2 |
| CN=C=CCNC=O | 66 ± 2 |
| CN(C=O)C1=CCN1 | 94 ± 2 |
| CN1C2=NC[C@@H]2[C@@H]1O | 318 ± 2 |

| isomer | energy |
|---|---|
| CC(C)CC(S)C=O | 0 |
| CC(C)CC(=S)CO | 20 ± 2 |
| CC(C)/C=C(\S)CO | 34 ± 2 |
| CC(C)CC1(S)CO1 | 87 ± 2 |

| isomer | energy |
|---|---|
| C=CCC(C(=O)O)c1ccco1 | 0 |
| O=C1[C@H](O)CC[C@@H]1c1ccco1 | 4 ± 2 |
| O=C1/C(=C2\C=CCO2)CCC1O | 19 ± 2 |
| CCC(C(=O)C=O)c1ccco1 | 53 ± 2 |
| O=C1[C@H]2CC[C@@H]1[C@@]1(CC=CO1)O2 | 57 ± 2 |
| O[C@@]12O[C@@H]1CC[C@@H]2c1ccco1 | 73 ± 2 |
| O=C1[C@H](O)C[C@H]2[C@@H]1[C@]21C=CCO1 | 118 ± 2 |

| isomer | energy |
|---|---|
| C=CC(F)C(=N)NC | 0 |
| CNC1NCC=C1F | 30 ± 2 |
| C/N=C/NC/C=C/F | 37 ± 2 |
| C/N=C/C(F)=C\CN | 53 ± 2 |

| isomer | energy |
|---|---|
| C[C@@H]1CCC[C@@H](F)C1=O | 0 |
| C[C@@H]1CC[C@@H](CF)C1=O | 9 ± 3 |
| CC1CCC(CF)=C1O | 50 ± 3 |
| CC1=C(O)C(CF)CC1 | 52 ± 3 |
| C/C=C/CC(C=O)CF | 110 ± 3 |
| CC(=C=O)CCCCF | 112 ± 3 |
| C=CCCC(C=O)CF | 123 ± 3 |

| isomer | energy |
|---|---|
| C[C@@H]1CC(C)(C)[C@H]2CC[C@@H]1C2=O | 0 |
| CC(C)=C1CCC(C(C)C)C1=O | 23 ± 2 |
| C=C(C)[C@@H]1CC[C@H](C(C)C)C1=O | 40 ± 2 |
| CC1=C2CC[C@H](C(C)C)[C@@H]2OC1 | 87 ± 2 |

| isomer | energy |
|---|---|
| CC[C@@H]1CC[C@H](C(F)(F)F)C1=O | 0 |
| CC[C@@H]1CC[C@H](F)C(F)(F)C1=O | 49 ± 4 |
| C/C=C/CCC(C=O)C(F)(F)F | 97 ± 4 |
| C=CC(CC)/C(O)=C\C(F)(F)F | 122 ± 4 |

| isomer | energy |
|---|---|
| CC1CC(C)(C)C(=N)C=C1[SiH3] | 0 |
| CC#C[SiH2]CC(=N)C(C)(C)C | 75 ± 3 |
| CC#CC([SiH3])C(=N)C(C)(C)C | 144 ± 3 |

| isomer | energy |
|---|---|
| CCC(=S)C(C)=O | 0 |
| C=C(S)CC(C)=O | 8 ± 2 |
| CC1(O)CCC1=S | 57 ± 2 |
| CC(=[OH+])C1([S-])CC1 | 205 ± 2 |

| isomer | energy |
|---|---|
| C=C1CCCCC1(C)O | 0 |
| C=C(CCCC)C(C)=O | 26 ± 2 |
| C[C@@]12CCCC[C@]1(C)O2 | 29 ± 2 |
| C=CCCCCC(C)=O | 41 ± 2 |
| C=CCC(C)(O)C(=C)C | 84 ± 2 |